Loss of hydrogen sulfide, calculated (gas phase, no zero-point energy; products apart; closed-shell steps only; from a machine-learned potential, ±0.6 kcal/mol)

barrier, reaction energy in kcal/mol
- C[C@@H](ON)[C@]1(S)CN1 → CC(ON)C1=NC1.S: 62, +28
- NC(=O)S → N=C=O.S: 51, +15
- O=CC(CS)C(F)(F)F → C=C(C=O)C(F)(F)F.S: 68, +21
- CCC(CC)C(C)S → CC=C(CC)CC.S: 70, +18
- CC#C[C@@H]1/C(=C\C)[C@@H]1S → C=CC1=CC1C#CC.S: 77, +31
- CC[C@@](O)(S)[C@H](O)F → CC/C(O)=C(/O)F.S: 64, +29